Loss of acetaldehyde: 6 computed examples (electronic energies, gas phase; products apart; closed-shell steps only; ±0.7 kcal/mol)

(reaction energy; kcal/mol)
- CC[C@@](Cl)(C(C)=N)[C@H](C)O → CC=O.CCC(Cl)C(C)=N: +16.0
- CC[C@@](Cl)(C(C)=N)[C@H](C)O → CC/C(Cl)=C(/C)N.CC=O: +19.4
- CC[C@@](Cl)(C(C)=N)[C@H](C)O → CC/C(Cl)=C(\C)N.CC=O: +16.9
- C[C@H](CO)[C@@H](N)[C@@H](C)O → CC(CN)CO.CC=O: +17.1
- CC(=O)CNC(=S)NC(C)(C)C → C=NC(=S)NC(C)(C)C.CC=O: +33.5
- C[C@@H](O)O[C@H](N)C=O → CC=O.NC(O)C=O: +11.2